Addition: 10 computed examples (gas phase, no zero-point energy; relative to separate molecules; closed-shell steps only)

(barrier, reaction energy; eV)
C=NCC(=C)C.F | C=C(C)CNCF | 1.19 ± 0.02 | -0.66 ± 0.02
C=CC(=C)OC.C=NCBr | C=CC(CC/N=C\Br)OC | 1.25 ± 0.03 | -0.88 ± 0.03
BO.C/N=C/CCl | BOC(CCl)NC | 1.35 ± 0.02 | -0.57 ± 0.02
C/N=C/C(N)=O.CN | C/N=C/C(N)(O)NC | 1.66 ± 0.02 | 0.12 ± 0.02
C=NCOC(C)=O.c1c[nH]cn1 | CC(=O)O/C=N\CC1CNC=N1 | 1.71 ± 0.04 | -0.36 ± 0.04
C/N=C/OC.C=CO | C=N[C@H](OC)[C@@H](C)O | 1.75 ± 0.02 | -0.65 ± 0.02
C=NCC(F)F.c1ccoc1 | FC(F)/C=N/CC1C=COC1 | 1.90 ± 0.03 | -0.27 ± 0.03
C#N.C/N=C/C#N | CN=C=C=NC=N | 2.15 ± 0.02 | 1.47 ± 0.02
C/N=C\C#N.F | C/N=C\C(=N)F | 2.20 ± 0.02 | -0.05 ± 0.02
C/N=C/c1ccc(C#N)cc1.O | C/N=C/C1=CC=C(C#N)CC1O | 3.16 ± 0.04 | 0.71 ± 0.04